Lowest calculated barriers found (gas phase, electronic energies; reactants and products apart; from a machine-learned potential)

From O=C=C1OC(O)(S)C1=O

| product | barrier (kJ/mol) | reaction energy (kJ/mol) |
|---|---|---|
| O=C=C(O)C(=O)C(=O)S | 100 ± 3 | -137 ± 3 |
| O=C=C(O)C(=O)C(O)=S | 113 ± 3 | -89 ± 3 |
| O=CC(=O)C(=O)C(=O)S | 144 ± 3 | -118 ± 3 |
| O=CC(=O)C(=O)C(O)=S | 163 ± 3 | -114 ± 3 |
| O=C=C1OC(=O)C1=O.S | 179 ± 3 | +11 ± 3 |
| O.O=C=C1OC(=S)C1=O | 185 ± 3 | +42 ± 3 |

From CC(C)=NC#CN=S

| product | barrier (kJ/mol) | reaction energy (kJ/mol) |
|---|---|---|
| C=C(C)/N=C/C#[N+][S-] | 124 ± 3 | -83 ± 2 |
| CC(C)=N[C-]1C2=N[S+]21 | 195 ± 9 | +145 ± 9 |
| C=C(C)N=C=CN=S | 204 ± 9 | -16 ± 9 |

From C=C/C(S)=C/C.SC1=C(Cl)OC1

| product | barrier (kJ/mol) | reaction energy (kJ/mol) |
|---|---|---|
| C[C@H]1C(S)=CC[C@@]2(Cl)OC[C@@]12S | 89 ± 4 | -211 ± 4 |
| C[C@H]1C(S)=CC[C@]2(S)CO[C@]12Cl | 93 ± 4 | -222 ± 4 |
| CC/C(S)=C\CSC1=C(Cl)OC1 | 96 ± 9 | -86 ± 4 |
| C/C=C(\S)CCC1(Cl)OCC1=S | 103 ± 4 | -139 ± 4 |
| C/C=C(/S)C(C)SC1=C(Cl)OC1 | 105 ± 9 | -102 ± 4 |
| C=C[C@H](S)[C@@H](C)[C@]1(Cl)OCC1=S | 115 ± 4 | -116 ± 4 |
| C=CC(S)(C=C)[C@]1(S)CO[C@H]1Cl | 152 ± 4 | -80 ± 4 |
| C=C[C@](S)(CC)[C@]1(Cl)OC=C1S | 169 ± 4 | -79 ± 4 |